Computed reactions, easiest found (gas phase, no zero-point energy; reactants and products apart)

Reactions of S[C@@H]1CN2CCC[C@@H]2N1

| product | barrier (kJ/mol) | reaction energy (kJ/mol) | kind |
|---|---|---|---|
| [S-][C@@H]1CN2CCC[C@@H]2[NH2+]1 | 131 ± 3 | 72 ± 3 | [1,3] hydrogen shift |
| C1=NC2CCCN2C1.S | 198 ± 3 | 46 ± 3 | loss of hydrogen sulfide |

* * *

Reactions of C=C(C)C#CNCC

| product | barrier (kJ/mol) | reaction energy (kJ/mol) | kind |
|---|---|---|---|
| C=C.C=C(C)C=C=N | 212 ± 2 | 33 ± 2 | loss of ethylene |
| CCN=C=C=C(C)C | 269 ± 2 | -6 ± 2 | [1,5] hydrogen shift |
| C=C(C)C1=CN1CC | 300 ± 2 | 134 ± 2 |  |

* * *

Reactions of C=CN(S)C=C.O=C=C1CNC1

| product | barrier (kJ/mol) | reaction energy (kJ/mol) | kind |
|---|---|---|---|
| C=CN(C=C)SC(=O)C1CNC1 | 118 ± 4 | -172 ± 4 | addition |
| C=CN(S)C(C)C(=O)C1=CNC1 | 176 ± 9 | -148 ± 4 | addition |